Computed barriers for different R in [R]c1ccccn1 with furan ([4+2] cycloaddition) (electronic energies, gas phase; relative to separate molecules; lowest routes found; from a machine-learned potential, ±0.9 kcal/mol)

R = carbamoyl: NC(=O)c1ccccn1.c1ccoc1 → NC(=O)[C@]12C=C[C@H](C=N1)[C@H]1OC=C[C@H]12

| R | barrier relative to R = H (kcal/mol) | reaction energy (kcal/mol) |
|---|---|---|
| carbamoyl | -4.0 | +10.0 |
| bromo | -2.3 | +8.6 |
| chloro | -1.9 | +9.1 |
| fluoromethyl | -1.8 | +8.8 |
| allyl | -1.0 | +8.6 |
| H | 0.0 | +9.4 |
(R = H: 38.0 kcal/mol)